Isomers by computed energy, kcal/mol (electronic energies, gas phase; best shapes found; from a machine-learned potential, ±0.6 kcal/mol)

CC1=NCC(C)=C1[SiH3] < CC1=CN=C(C)C1[SiH3] ≈ CC1=NC(C)C=C1[SiH3] < CC1=NC=CC1(C)[SiH3] < CC1=C([SiH3])C(C)C=N1 < CC1=NC[C@H]2C[C@@]12[SiH3] < CC1=NCC(C)C1=[SiH2]
0, 1, 1, 4, 5, 14, 23

CC(C)C1(F)CCO1 < CC(C)/C(F)=C/CO < CC(C)/C(F)=C\CO
0, 2, 4

O[C@H]1C[C@H]2C[C@@H]1C(=S)N2 < O=CCC1CC=C(S)N1 < O[C@H]1C[C@H]2CC1=C(S)N2
0, 22, 63

CC(=O)O[C@]1(C)SCC[C@@H]1C < C[C@]12O[C@@](C)(O)C[C@H]1CCS2 < CC(=O)C[C@H]1CCS[C@@]1(C)O < CC(=O)OCCC(C)C(C)=S < CC(=O)O/C(C)=C(/C)CCS < C=C[C@H](C)[C@@](C)(S)OC(C)=O < C=C(O)O[C@]1(C)SCC[C@@H]1C
0, 3, 8, 16, 19, 22, 27